Easiest reactions found, calculated (gas phase, no zero-point energy; products apart; machine-learned potential, ±0.5 kcal/mol)

Reactions of CCCO/C(=N/CC)SC

| product | barrier (kcal/mol) | reaction energy (kcal/mol) | kind |
|---|---|---|---|
| C=CC.CCNC(=O)SC | 45.7 | -1.5 | loss of propene |
| CCC=O.CCN[C]SC | 74.6 | +46.7 |  |

Reactions of [SiH3]CC1=CNCO1

| product | barrier (kcal/mol) | reaction energy (kcal/mol) | kind |
|---|---|---|---|
| C=[NH+]/C=C(\[O-])C[SiH3] | 24.9 | +6.9 | ring opening |
| [SiH3]CC1[C]NCO1 | 57.3 | +27.6 | [1,2] hydrogen shift |
| [SiH3]CC1[CH-][NH+]=CO1 | 65.2 | +36.2 | hydrogen shift |